Easiest reactions found, calculated (gas phase, no zero-point energy; reactants and products apart; closed-shell steps only)

reactant: O=NC1(Cl)CN=CO1
product: Cl[C@@]12C=N[C@@H](ON1)O2
barrier: 38.9 ± 0.6 kcal/mol
reaction energy: +3.4 ± 0.6 kcal/mol

reactant: O=NC1(Cl)CN=CO1
product: Cl.O=Nc1cnco1
barrier: 52.7 ± 0.6 kcal/mol
reaction energy: +2.9 ± 0.6 kcal/mol

reactant: O=NC1(Cl)CN=CO1
product: O=CN1CC(Cl)=NO1
barrier: 53.1 ± 2.1 kcal/mol
reaction energy: +9.0 ± 0.6 kcal/mol

reactant: O=NC1(Cl)CN=CO1
product: ON1[C@@H]2N=CO[C@@]21Cl
barrier: 61.3 ± 2.1 kcal/mol
reaction energy: +9.8 ± 0.6 kcal/mol

reactant: O=NC1(Cl)CN=CO1
product: O=C/N=C\C(Cl)N=O
barrier: 73.7 ± 0.6 kcal/mol
reaction energy: +11.8 ± 0.6 kcal/mol

reactant: OC1CCCCNN1
product: NNCCCCC=O
barrier: 42.5 ± 0.6 kcal/mol
reaction energy: +8.9 ± 0.6 kcal/mol

reactant: OC1CCCCNN1
product: C1=NNCCCC1.O
barrier: 56.3 ± 0.6 kcal/mol
reaction energy: +4.6 ± 0.6 kcal/mol

reactant: OC1CCCCNN1
product: C1=CNNCCC1.O
barrier: 64.5 ± 0.6 kcal/mol
reaction energy: +14.3 ± 0.6 kcal/mol

reactant: OC1CCCCNN1
product: CCCCNNC=O
barrier: 83.9 ± 0.6 kcal/mol
reaction energy: -7.3 ± 0.6 kcal/mol

reactant: C=NNC(=O)C(C)/N=C/O
product: C=NNC(=O)C(C)NC=O
barrier: 38.9 ± 0.7 kcal/mol
reaction energy: -11.7 ± 0.7 kcal/mol

reactant: C=NNC(=O)C(C)/N=C/O
product: C#N.CC(/N=C/O)C(=N)O
barrier: 51.0 ± 0.7 kcal/mol
reaction energy: -4.5 ± 0.7 kcal/mol

reactant: C=NNC(=O)C(C)/N=C/O
product: C=NN[C@@H]1O[C@H](O)N=C1C
barrier: 70.1 ± 0.7 kcal/mol
reaction energy: +11.4 ± 0.7 kcal/mol

reactant: C=NNC(=O)C(C)/N=C/O
product: C/C=N/CO.C=NN=C=O
barrier: 78.7 ± 0.7 kcal/mol
reaction energy: +35.5 ± 0.7 kcal/mol

reactant: C=NNC(=O)C(C)/N=C/O
product: C=NN/C(O)=C/C.N#CO
barrier: 83.3 ± 0.7 kcal/mol
reaction energy: +43.4 ± 0.7 kcal/mol

reactant: C=NNC(=O)C(C)/N=C/O
product: C=NN=C=O.CC/N=C/O
barrier: 90.3 ± 0.7 kcal/mol
reaction energy: +25.6 ± 0.7 kcal/mol

reactant: CC(O)C1=CNO1.O=C1SOC=C1F
product: C[C@@H](O[C@@]1(O)SOC=C1F)C1=CNO1
barrier: 41.6 ± 1.0 kcal/mol
reaction energy: +5.2 ± 1.0 kcal/mol

reactant: CC(O)C1=CNO1.O=C1SOC=C1F
product: C[C@@H](O[C@@H]1OSC(=O)[C@H]1F)C1=CNO1
barrier: 51.2 ± 1.0 kcal/mol
reaction energy: -14.9 ± 1.0 kcal/mol

reactant: O=C=C(Cl)SCS
product: C=[S+]/C(Cl)=C(/[O-])S
barrier: 35.9 ± 0.5 kcal/mol
reaction energy: +20.1 ± 0.5 kcal/mol

reactant: O=C=C(Cl)SCS
product: O=C1SCSC1Cl
barrier: 39.3 ± 0.5 kcal/mol
reaction energy: -31.4 ± 0.5 kcal/mol

reactant: O=C=C(Cl)SCS
product: [O-]C1=C(Cl)[SH+]CS1
barrier: 39.4 ± 0.5 kcal/mol
reaction energy: +16.8 ± 0.5 kcal/mol

reactant: O=C=C(Cl)SCS
product: C=S.O=CC(=S)Cl
barrier: 40.3 ± 0.5 kcal/mol
reaction energy: +20.4 ± 0.5 kcal/mol

reactant: O=C=C(Cl)SCS
product: [O-]/C=C(Cl)/[S+]=C/S
barrier: 44.4 ± 0.5 kcal/mol
reaction energy: +26.1 ± 0.5 kcal/mol

reactant: O=C=C(Cl)SCS
product: OC1=C(Cl)SCS1
barrier: 46.3 ± 0.5 kcal/mol
reaction energy: -11.8 ± 0.5 kcal/mol

reactant: O=C=C(Cl)SCS
product: OC12SC[S+]1[C-]2Cl
barrier: 59.0 ± 0.5 kcal/mol
reaction energy: +35.0 ± 0.5 kcal/mol

reactant: C#CC[C@@]1(C)ON(S)[C@]1(N)[SiH3]
product: C#CC[C@@](C)(O)[C@@](N)([SiH3])N=S
barrier: 35.1 ± 0.8 kcal/mol
reaction energy: -28.6 ± 2.1 kcal/mol

reactant: C#CC[C@@]1(C)ON(S)[C@]1(N)[SiH3]
product: C#CCC(C)(ONS)C(N)=[SiH2]
barrier: 53.3 ± 0.8 kcal/mol
reaction energy: +17.9 ± 0.8 kcal/mol

reactant: C#CC[C@@]1(C)ON(S)[C@]1(N)[SiH3]
product: C#C/C=C(\C)C(N)([SiH3])N(O)S
barrier: 61.2 ± 0.8 kcal/mol
reaction energy: -4.3 ± 0.8 kcal/mol

reactant: CC#C[SiH2]N(C)C
product: CC=C=[SiH]N(C)C
barrier: 56.8 ± 0.5 kcal/mol
reaction energy: +25.1 ± 0.5 kcal/mol

reactant: CC#C[SiH2]N(C)C
product: CC1=C[SiH2]N(C)C1
barrier: 75.6 ± 2.1 kcal/mol
reaction energy: -22.8 ± 0.5 kcal/mol

reactant: CC#C[SiH2]N(C)C
product: CC1=C[SiH]1N(C)C
barrier: 77.4 ± 2.1 kcal/mol
reaction energy: +7.6 ± 0.7 kcal/mol

reactant: CC#C[SiH2]N(C)C
product: CC#C[SiH]1CN1C.[H][H]
barrier: 90.3 ± 0.6 kcal/mol
reaction energy: +48.7 ± 0.5 kcal/mol

reactant: CC#C[SiH2]N(C)C
product: C.C=N[SiH2]C#CC
barrier: 92.1 ± 2.1 kcal/mol
reaction energy: +13.5 ± 0.5 kcal/mol

reactant: BC1=CC(=N)P(C)CC1N
product: BC1=C[C@@]2(N)N[C@@H]1CP2C
barrier: 69.2 ± 0.7 kcal/mol
reaction energy: -2.0 ± 0.7 kcal/mol

reactant: BC1=CC(=N)P(C)CC1N
product: B[C@@H]1C=C([NH-])[P+](=C)C[C@@H]1N
barrier: 70.5 ± 2.1 kcal/mol
reaction energy: +60.9 ± 2.2 kcal/mol

reactant: BC1=CC(=N)P(C)CC1N
product: B/C(=C/C=N)C1CP(C)N1
barrier: 83.6 ± 2.1 kcal/mol
reaction energy: +18.5 ± 0.7 kcal/mol

reactant: BC1=CC(=N)P(C)CC1N
product: BC1=C=C(N)P(C)CC1N
barrier: 92.2 ± 0.8 kcal/mol
reaction energy: +29.0 ± 0.7 kcal/mol

reactant: BC1=CC(=N)P(C)CC1N
product: B/C(C=N)=C/C(=N)P(C)C
barrier: 102.3 ± 0.7 kcal/mol
reaction energy: +17.1 ± 0.7 kcal/mol